Ring opening, calculated reaction energy (gas phase, electronic energies; closed-shell steps only; from a machine-learned potential, ±0.02 eV)

(reaction energy; eV)
OC1=CNC12NS2 | N=C/C(O)=C1/NS1 | -0.41
S=C=C1CC12NO2 | [O-]NC1=C(C#[S+])C1 | -0.11
C=CC1=NC=NCC1=O | C=CC(=C=O)/N=C\N=C | 1.12
ClC1=NC2=N[C@@H]2[C@H]1Cl | Cl/C=C(Cl)/N=C1C=N\1 | -0.28